Calculated barriers (electronic energies, gas phase; relative to separate molecules; closed-shell steps only; from a machine-learned potential)

{
  "reactant": "CC1=NC(=C=O)CS1",
  "reactions_kcal_mol": [
    {
      "product": "C=C(C#[O+])/N=C(/C)[S-]",
      "barrier": 41,
      "error": 1,
      "type": "ring opening"
    },
    {
      "product": "C=C=NC(=C=O)CS",
      "barrier": 73,
      "error": 1
    },
    {
      "product": "C=C1NC(=C=O)CS1",
      "barrier": 76,
      "error": 1,
      "type": "[1,3] hydrogen shift"
    },
    {
      "product": "CC1[N-]C(=C=O)C=[S+]1",
      "barrier": 78,
      "error": 1,
      "type": "hydrogen shift"
    },
    {
      "product": "CC12N=C(CS1)C2=O",
      "barrier": 80,
      "error": 1,
      "type": "ring closure (ring of 4)"
    },
    {
      "product": "C=C1N=C(C=O)CS1",
      "barrier": 90,
      "error": 1,
      "type": "[1,5] hydrogen shift"
    }
  ]
}

{
  "reactant": "C=[N+](C)[O-].O/C=C\\CCl",
  "reactions_kcal_mol": [
    {
      "product": "CN(O)CO/C=C\\CCl",
      "barrier": 19,
      "error": 1,
      "type": "addition"
    }
  ]
}

{
  "reactant": "CO[C@@](C)(Br)[C@@H](C)SP",
  "reactions_kcal_mol": [
    {
      "product": "Br.C=C(OC)C(C)SP",
      "barrier": 30,
      "error": 1,
      "type": "loss of hydrogen bromide"
    },
    {
      "product": "Br.CO/C(C)=C(\\C)SP",
      "barrier": 31,
      "error": 1,
      "type": "loss of hydrogen bromide"
    },
    {
      "product": "C=C(Br)C(C)SP.CO",
      "barrier": 75,
      "error": 1,
      "type": "loss of methanol"
    }
  ]
}

{
  "reactant": "C#C[C@@H](C=S)[C@@H](N)O",
  "reactions_kcal_mol": [
    {
      "product": "C#C/C=C/S.NC=O",
      "barrier": 19,
      "error": 1
    },
    {
      "product": "NC(O)c1ccsc1",
      "barrier": 36,
      "error": 1
    },
    {
      "product": "NC(O)C1=C=CSC1",
      "barrier": 42,
      "error": 1
    },
    {
      "product": "C#CC(C=O)C=S.N",
      "barrier": 43,
      "error": 1,
      "type": "loss of ammonia"
    },
    {
      "product": "C#CC(C=N)C=S.O",
      "barrier": 60,
      "error": 1,
      "type": "loss of water"
    }
  ]
}

{
  "reactant": "C=C(P)C=O.NSC(O)=C=O",
  "reactions_kcal_mol": [
    {
      "product": "NSC(=O)C(=O)CC(P)C=O",
      "barrier": 17,
      "error": 1,
      "type": "addition"
    },
    {
      "product": "CC(P)(C=O)C(=O)C(=O)SN",
      "barrier": 22,
      "error": 1,
      "type": "addition"
    },
    {
      "product": "C=C([PH-])C=O.N/[S+]=C(\\O)C=O",
      "barrier": 28,
      "error": 2,
      "type": "hydrogen transfer between molecules"
    },
    {
      "product": "NSC(O)C(=O)CC(=P)C=O",
      "barrier": 30,
      "error": 1,
      "type": "addition"
    }
  ]
}

{
  "reactant": "C=C(N)/C(=C/C)OC",
  "reactions_kcal_mol": [
    {
      "product": "COC1=C(N)CC1C",
      "barrier": 41,
      "error": 1,
      "type": "ring closure (ring of 4)"
    },
    {
      "product": "CCC1(OC)CC1=N",
      "barrier": 59,
      "error": 1
    },
    {
      "product": "C=[O+][C-](CC)C(=C)N",
      "barrier": 60,
      "error": 1,
      "type": "[1,4] hydrogen shift"
    },
    {
      "product": "C/C=C(\\[O-])C(=[NH2+])CC",
      "barrier": 66,
      "error": 1,
      "type": "[1,4] shift of a group"
    },
    {
      "product": "C=C/C(OC)=C(\\C)N",
      "barrier": 78,
      "error": 1,
      "type": "[1,5] hydrogen shift"
    },
    {
      "product": "C=C/C(OC)=C(/C)N",
      "barrier": 79,
      "error": 1,
      "type": "[1,5] hydrogen shift"
    }
  ]
}

{
  "reactant": "CC(N)[Si](C)(C)CO",
  "reactions_kcal_mol": [
    {
      "product": "CC[Si@@](C)(O)[C@@H](C)N",
      "barrier": 72,
      "error": 1
    },
    {
      "product": "CC(CO)[Si](C)(C)N",
      "barrier": 76,
      "error": 1
    },
    {
      "product": "C.C[Si](C)(C=N)CO",
      "barrier": 82,
      "error": 2,
      "type": "loss of methane"
    },
    {
      "product": "C=[Si](C)CO.CCN",
      "barrier": 98,
      "error": 1
    }
  ]
}

{
  "reactant": "C[Si](C)(C)/C=C/O.Oc1ccccc1",
  "reactions_kcal_mol": [
    {
      "product": "C[Si](C)(C)C[C@@H](O)[C@H]1C=CC=CC1=O",
      "barrier": 29,
      "error": 1,
      "type": "addition"
    }
  ]
}